Reactions found by calculation (electronic energies, gas phase; products apart, ions in contact; closed-shell steps only)

C=C1CCPC2=C1[NH:2][O:1]2 → C=C1CCPC(=[O:1])C1=[NH:2] (ring opening): broken O1–N2; barrier 0.68 ± 0.09 eV, energy change -2.49 ± 0.03 eV

C=[C:1]1CCP[C:2]2=[C:3]1NO2 → C=[C:1]1CCP[C:2]12ON[C:3]2 ([1,2] shift of a group): broken C1–C3; formed C1–C2; barrier 2.72 ± 0.03 eV, energy change 1.37 ± 0.03 eV

---

C[SiH]1COCC/C1=[C:2](/[CH3:1])[Cl:3] → C[SiH]1COCCC1=[C:2]=[CH2:1].[ClH:3] (loss of hydrogen chloride): broken C1–H4, C2–Cl3; formed Cl3–H4; barrier 2.39 ± 0.03 eV, energy change 1.30 ± 0.03 eV

C/C(Cl)=C1/CC[O:1][CH2:2][SiH:3]1C → C/C(Cl)=C1/CC[O:1][Si:3]1(C)[CH3:2] (rearrangement): broken O1–C2, Si3–H4; formed O1–Si3, C2–H4; barrier 2.72 ± 0.03 eV, energy change -2.03 ± 0.03 eV

C/C(Cl)=C1\[SiH](C)C[O:3][CH2:2][CH2:1]1 → C/C(Cl)=C(\[SiH](C)C[OH:3])[CH:1]=[CH2:2] (rearrangement): broken C1–H4, C2–O3; formed O3–H4; barrier 3.12 ± 0.03 eV, energy change 0.47 ± 0.03 eV

C/[C:1](Cl)=[C:2]1/CCOC[SiH:3]1C → C[C@@:1]1(Cl)[C@H:2]2CCOC[Si@@:3]12C (rearrangement): broken Si3–H4; formed C1–Si3, C2–H4; barrier 3.15 ± 0.09 eV, energy change 0.70 ± 0.03 eV

C[SiH:3]1/C(=C(/Cl)[CH3:1])CCO[CH2:2]1 → C/[SiH:3]=C(\CCO[CH3:2])C(Cl)=[CH2:1] (rearrangement): broken C1–H4, C2–Si3; formed C2–H4; barrier 4.00 ± 0.03 eV, energy change 1.86 ± 0.03 eV

C/C(Cl)=C1/CC[O:1][CH2:2][SiH:3]1[CH3:4] → C/C(Cl)=C1/CC[O+:1]([CH3:2])[SiH:3]1[CH2-:4] (rearrangement): broken C2–Si3, C4–H5; formed O1–Si3, C2–H5; barrier 4.16 ± 0.03 eV, energy change 1.70 ± 0.03 eV

---

C=C[C@@H:1]1C=N[C@H:2]1OC → C=C/[CH:1]=C/N=[CH:2]/OC (ring opening): broken C1–C2; barrier 0.91 ± 0.02 eV, energy change -0.93 ± 0.02 eV

C=C[C@@H]1[CH:1]=N[C@H:2]1[O:3][CH3:4] → C=CC1[CH2:1]N=[CH:2]1.[O:3]=[CH2:4] (loss of formaldehyde): broken C2–O3, C4–H5; formed C1–H5; barrier 2.28 ± 0.03 eV, energy change 0.65 ± 0.02 eV

C=C[C@@H:1]1[CH:2]=[N:3][C@H:4]1OC → C=C/[CH:1]=[CH:4]/OC.[CH:2]#[N:3] (retro-[2+2] cycloaddition): broken C1–C2, N3–C4; barrier 2.49 ± 0.02 eV, energy change -0.17 ± 0.02 eV

CO[C@@H:4]1N=[CH:3][C@H]1[CH:2]=[CH2:1] → CO[C:4]1=N[C@@H:3]2[C@H]1[C@@H:2]2[CH3:1] (rearrangement): broken C4–H5; formed C1–H5, C2–C3; barrier 2.77 ± 0.02 eV, energy change 0.18 ± 0.02 eV

CO[C@@H:4]1N=[CH:3][C@H]1[CH:2]=[CH2:1] → CO[C:4]1=N[C@@H:3]2[C@H]1[CH2:2][CH2:1]2 (rearrangement): broken C4–H5; formed C1–C3, C2–H5; barrier 3.09 ± 0.03 eV, energy change -0.34 ± 0.02 eV

---

C/[CH:4]=[N:3]/[C:2](F)(N=[CH2:1])ON → C[C:4]#[N:3].NO/[C:2](F)=N/[CH3:1] (fragmentation): broken C2–N3, C4–H5; formed C1–H5; barrier 1.78 ± 0.03 eV, energy change -0.11 ± 0.03 eV

C=N[C:1](F)(/N=C/C)[O:2]N → C=N[C:1](F)=[N+]=CC.N[O-:2] (dissociation): broken C1–O2; barrier 2.03 ± 0.09 eV, energy change 1.97 ± 0.09 eV

---

CC(C)(C)C([SH:1])[CH:2](N)N → CC(C)(C)C([S-:1])[C:2](N)=[NH2+].[H:3][H:4] (loss of hydrogen): broken S1–H3, C2–H4; formed H3–H4; barrier 2.39 ± 0.03 eV, energy change 1.40 ± 0.03 eV

CC(C)(C)C(S)[CH:1]([NH2:2])[NH2:3] → CC(C)(C)C(S)[CH:1]=[NH:3].[NH3:2] (loss of ammonia): broken C1–N2, N3–H4; formed N2–H4; barrier 2.48 ± 0.03 eV, energy change 0.58 ± 0.03 eV

CC(C)(C)[CH:1](S)[CH:2](N)[NH2:3] → CC(C)(C)/[C:1](S)=[CH:2]/N.[NH3:3] (loss of ammonia): broken C1–H4, C2–N3; formed N3–H4; barrier 2.78 ± 0.03 eV, energy change 0.44 ± 0.03 eV

CC(C)(C)[CH:1](S)[CH:2](N)N → CC(C)(C)[CH2:1]S.N[C:2]N (fragmentation): broken C1–C2, C2–H3; formed C1–H3; barrier 2.85 ± 0.03 eV, energy change 1.44 ± 0.03 eV

C[C:1](C)(C)[CH:2](C(N)N)[SH:3] → C[CH:1](C)C.NC(N)[CH:2]=[S:3] (fragmentation): broken C1–C2, S3–H4; formed C1–H4; barrier 3.29 ± 0.03 eV, energy change 0.99 ± 0.03 eV

CC(C)(C)[CH:1]([SH:2])[CH:3](N)N → CC(C)(C)[CH:1]=[S:2].N[CH2:3]N (fragmentation): broken C1–C3, S2–H4; formed C3–H4; barrier 3.36 ± 0.03 eV, energy change 1.00 ± 0.03 eV

---

C=C=C(C)/C=C1/N[CH2:1][O:2]1 → C=C=C(C)/C=C(/[NH+]=[CH2:1])[O-:2] (ring opening): broken C1–O2; barrier 1.40 ± 0.03 eV, energy change -0.05 ± 0.03 eV

C=C=C(C)/C=[C:1]1/[NH:2][CH2:3][O:4]1 → C=C=C(C)C=[C:1]=[NH:2].[CH2:3]=[O:4] (retro-[2+2] cycloaddition): broken C1–O4, N2–C3; barrier 2.04 ± 0.03 eV, energy change 0.58 ± 0.03 eV

C=C=C(C)/[CH:1]=[C:2]1\OC[NH:3]1 → C=C=C(C)[C@H:1]1[C@H:2]2OC[N:3]12 (rearrangement): broken N3–H4; formed C1–N3, C2–H4; barrier 3.12 ± 0.03 eV, energy change 0.99 ± 0.03 eV